[R]CC(=O)C=C with hydrogen cyanide (addition): calculated barriers against R (electronic energies, gas phase; relative to separate molecules; lowest routes found; ±0.7 kcal/mol)

R = acetamido: C#N.C=CC(=O)CNC(C)=O → CC(=O)NC/C(O)=C/CC#N

| R | barrier (kcal/mol) | reaction energy (kcal/mol) |
|---|---|---|
| methoxy | 34.0 | -23.2 |
| methoxycarbonyl | 33.1 | -23.7 |
| H | 31.9 | -19.4 |
| oxiranyl | 32.9 | -22.7 |
| acetamido | 34.6 | -18.1 |
| hydroxy | 35.7 | -18.8 |
| trifluoromethyl | 32.4 | -21.3 |
| cyano | 32.4 | -21.4 |